Partners for C=CC#CC: lowest calculated barriers found (gas phase, electronic energies; relative to separate molecules; closed-shell steps only)

- ozone → CC#CC1COOO1 (barrier 15 ± 4 kJ/mol, reaction energy -215 ± 4 kJ/mol)
- nitrone → CC#CC1CCN(C)O1 (barrier 51 ± 3 kJ/mol, reaction energy -118 ± 3 kJ/mol)
- formonitrile oxide → C=Cc1oncc1C (barrier 64 ± 2 kJ/mol, reaction energy -329 ± 2 kJ/mol)
- methyl azide → C=Cc1c(C)nnn1C (barrier 85 ± 3 kJ/mol, reaction energy -290 ± 3 kJ/mol)
- imidazole → CC#C[C@@H]1C[C@H]2C=N[C@@H]1N2 (barrier 108 ± 3 kJ/mol, reaction energy -16 ± 3 kJ/mol)
- 1-methoxybutadiene → C=CC1=C(C)CC=CC1OC (barrier 109 ± 2 kJ/mol, reaction energy -212 ± 2 kJ/mol)
- methyl vinyl ether → COC1CC=C=C(C)C1 (barrier 135 ± 2 kJ/mol, reaction energy -50 ± 2 kJ/mol)
- furan → CC1=C=CC[C@@H]2OC=C[C@H]12 (barrier 140 ± 2 kJ/mol, reaction energy -11 ± 2 kJ/mol)
- phenol → CC#C[C@@H](C)[C@H]1C=CC=CC1=O (barrier 142 ± 2 kJ/mol, reaction energy -19 ± 2 kJ/mol)
- acetic acid → C=C/C(=C\C)OC(C)=O (barrier 148 ± 2 kJ/mol, reaction energy -99 ± 2 kJ/mol)
- silane → CC=C=CC[SiH3] (barrier 163 ± 2 kJ/mol, reaction energy -115 ± 2 kJ/mol)
- phosphine → CC=C=CCP (barrier 170 ± 9 kJ/mol, reaction energy -91 ± 2 kJ/mol)
- hydroxylamine → CC=C=CCNO (barrier 190 ± 2 kJ/mol, reaction energy -70 ± 2 kJ/mol)
- hydrogen fluoride → C=C/C=C(\C)F (barrier 202 ± 2 kJ/mol, reaction energy -111 ± 2 kJ/mol)